Calculated reactions, lowest barriers found (electronic energies, gas phase; relative to separate molecules; machine-learned potential, ±0.9 kcal/mol)

C=C=NOC=S.Cc1nsc(O)n1

| product | barrier (kcal/mol) | reaction energy (kcal/mol) | kind |
|---|---|---|---|
| C=C=NOC(S)n1c(C)nsc1=O | 7 | -19 | addition |
| C=C(NOC=S)n1c(C)nsc1=O | 15 | -34 | addition |